Calculated reaction energies (electronic energies, gas phase; reactants and products apart; closed-shell steps only; ±0.5 kcal/mol)

C#CN(C)/C(CPO)=N/O
- CN1[C]CC(PO)/C1=N\O: ΔE -7 kcal/mol
- CN1C=CP(O)C/C1=N\O: ΔE -49 kcal/mol

[C-]#[N+]CC#CC
- CC#CCC#N: ΔE -24 kcal/mol  ([1,2] shift of a group)
- C#N.C=C=C=C: ΔE +15 kcal/mol  (loss of hydrogen cyanide)
- CC#CC1C=N1: ΔE +18 kcal/mol
- CC#CC1=NC1: ΔE +14 kcal/mol
- C=C=C(C)C#N: ΔE -25 kcal/mol  ([2,3] sigmatropic shift)

C=CCCC(S)Cl
- C=CCCC=S.Cl: ΔE +16 kcal/mol  (loss of hydrogen chloride)
- C=CC/C=C\S.Cl: ΔE +16 kcal/mol  (loss of hydrogen chloride)
- C[C@@H]1CC[C@H](Cl)S1: ΔE -23 kcal/mol
- C[C@@H]1CC[C@@H](Cl)S1: ΔE -22 kcal/mol
- ClC1CCCCS1: ΔE -23 kcal/mol
- C=CC/C=C/Cl.S: ΔE +20 kcal/mol  (loss of hydrogen sulfide)
- C=CCC(S)CCl: ΔE -1 kcal/mol
- C=CCC.S=CCl: ΔE +22 kcal/mol

[C-]#[N+]Cc1ccc(OC)cc1
- COc1ccc(CC#N)cc1: ΔE -23 kcal/mol  ([1,2] shift of a group)
- C=C1C=CC(C#N)(OC)C=C1: ΔE +11 kcal/mol  ([2,5] sigmatropic shift)
- COc1ccc2c(c1)C=NC2: ΔE -22 kcal/mol

C=C(O)SOC.FC1(F)SC1=S
- COSC(=O)CSC1SC1(F)F: ΔE -38 kcal/mol  (addition)
- COSC(=O)CS[C]C(F)(F)S: ΔE +2 kcal/mol

C=C(C)[C@@H](CC)[C@@H](S)OC
- C=C(C)C(C=S)CC.CO: ΔE +16 kcal/mol  (loss of methanol)
- CCC=C(C)C.COC=S: ΔE +8 kcal/mol

C/N=C(\Br)NO.O=C=C(Cl)OO
- C=N[C@@](Br)(NO)C(=O)[C@H](Cl)OO: ΔE -26 kcal/mol  (addition)

COC[N+]#CCc1ccccc1
- C[O+]1CN=CC1c1ccccc1: ΔE +7 kcal/mol
- COC[N+]1=C2C[C@]23C=C[C@H]1C=C3: ΔE +66 kcal/mol